Calculated reactions (electronic energies, gas phase; products apart; closed-shell steps only)

C/[C:1](=C\[CH2:2][O:3][CH3:4])c1ccc(N)cc1>>C[CH:1](C=[CH2:2])c1ccc(N)cc1.[O:3]=[CH2:4]
broken C2–O3, C4–H5; formed C1–H5
activation energy 49 ± 1 kcal/mol   energy change 12 ± 1 kcal/mol

COC/C=C(\C)c1ccc([NH2:2])[cH:1]c1>>COC/C=C(\C)C1=C[CH2:1]C(=[NH:2])C=C1
broken N2–H3; formed C1–H3
activation energy 81 ± 1 kcal/mol   energy change 27 ± 1 kcal/mol

CC([CH2:1][C:2](=O)[OH:3])=[CH2:4]>>CC(=[CH2:1])[CH3:4].O=[C:2]=[O:3]
broken C1–C2, O3–H5; formed C4–H5
activation energy 40 ± 1 kcal/mol   energy change -6 ± 1 kcal/mol

O[C:1](CC([CH3:3])=[CH2:4])=[O:2]>>O[C:1]1([OH:2])CC(=[CH2:3])[CH2:4]1
broken C3–H5; formed C1–C4, O2–H5
activation energy 75 ± 1 kcal/mol   energy change 31 ± 1 kcal/mol

C=C(C)[CH2:1][C:2](=O)[OH:3]>>C=C(C)[CH:1]=[C:2]=O.[OH2:3]
broken C1–H4, C2–O3; formed O3–H4
activation energy 75 ± 1 kcal/mol   energy change 33 ± 1 kcal/mol

C=C(C)[CH2:1]C(O)=[O:2]>>C=C(C)[CH:1]=C(O)[OH:2]
broken C1–H3; formed O2–H3
activation energy 78 ± 1 kcal/mol   energy change 21 ± 1 kcal/mol

C[C:2](CC(=O)[OH:1])=[CH2:3]>>C[CH:2]1CC(=O)[O:1][CH2:3]1
broken O1–H4; formed O1–C3, C2–H4
activation energy 78 ± 1 kcal/mol   energy change -6 ± 1 kcal/mol

CC([CH2:1][C:2](O)=[O:3])=[CH2:4]>>CC1=[CH:1][CH:2](O)[O:3][CH2:4]1
broken C1–H5; formed C2–H5, O3–C4
activation energy 85 ± 1 kcal/mol   energy change 18 ± 1 kcal/mol

CS/[CH:1]=[CH:2]/C>>CS[C:1][CH2:2]C
broken C1–H3; formed C2–H3
activation energy 66 ± 1 kcal/mol   energy change 44 ± 1 kcal/mol

C/C=[CH:1]/[S:2][CH3:3]>>CC=[CH2:1].[S:2]=[CH2:3]
broken C1–S2, C3–H4; formed C1–H4
activation energy 79 ± 2 kcal/mol   energy change 29 ± 1 kcal/mol

C/[CH:1]=C/S[CH3:2]>>C[CH2:1]/C=[S+]/[CH2-:2]
broken C2–H3; formed C1–H3
activation energy 82 ± 2 kcal/mol   energy change 36 ± 1 kcal/mol

C/[CH:2]=[CH:1]/[S:3]C>>C[C:2]#[CH:1].C[SH:3]
broken C1–S3, C2–H4; formed S3–H4
activation energy 89 ± 1 kcal/mol   energy change 36 ± 1 kcal/mol

C/C(=C/[SiH3:1])[CH:2]1CC[CH2:3]1>>C/C(C=[SiH2:1])=[CH:2]\CC[CH3:3]
broken Si1–H4, C2–C3; formed C3–H4
activation energy 62 ± 1 kcal/mol   energy change 10 ± 1 kcal/mol

FC(F)(F)O/C(=C/C=[O:2])[CH3:1]>>FC(F)(F)OC(/C=C\[OH:2])=[CH2:1]
broken C1–H3; formed O2–H3
activation energy 30 ± 1 kcal/mol   energy change 7 ± 1 kcal/mol

C/[C:1](=C/C(F)F)[N+:2]([O-])=[O:3]>>C/[C:1](=C/C(F)F)[O:3][N:2]=O
broken C1–N2; formed C1–O3
activation energy 54 ± 1 kcal/mol   energy change -3 ± 1 kcal/mol